Easiest reactions found, calculated (gas phase, electronic energies; products apart, ions in contact; closed-shell steps only; machine-learned potential)

C=N[C@H]1CS[C@@H]1O

| product | reaction energy (kcal/mol) | barrier (kcal/mol) |
|---|---|---|
| C=NC(C=O)CS | -2.6 ± 0.5 | 44.8 ± 0.5 |
| C/N=C/CSC=O | -13.3 ± 0.5 | 52.2 ± 0.5 |
| C=N/C=C/O.C=S | 29.3 ± 0.5 | 55.2 ± 2.1 |
| C=CN=C.OC=S | 14.0 ± 0.5 | 61.7 ± 0.5 |
| C=NC1=CSC1.O | 13.9 ± 0.5 | 69.6 ± 0.5 |

C=C=C(N)C(=O)ON

| product | reaction energy (kcal/mol) | barrier (kcal/mol) |
|---|---|---|
| C=CC1(N)NOC1=O | -8.9 ± 0.6 | 39.3 ± 0.6 |
| C#C/C(N)=C(\O)ON | 27.3 ± 0.6 | 58.2 ± 0.6 |
| NOc1occc1N | -4.9 ± 0.6 | 64.7 ± 0.6 |

CCB(N)/C(C)=C\Br

| product | reaction energy (kcal/mol) | barrier (kcal/mol) |
|---|---|---|
| Br.CC1=CCCB1N | 0.1 ± 0.6 | 68.6 ± 0.6 |
| CCB1NC1(C)CBr | 30.6 ± 0.6 | 78.6 ± 0.6 |
| C/C=C/Br.CCB=N | 34.6 ± 0.6 | 79.2 ± 0.6 |

C[C@H]1ON[C@@H]2C[C@@]1(C)C2

| product | reaction energy (kcal/mol) | barrier (kcal/mol) |
|---|---|---|
| C[C@H]1OC[C@@]1(C)CC=N | -23.5 ± 0.6 | 57.8 ± 2.1 |
| CC1ON=CCC1(C)C | -21.5 ± 0.6 | 88.0 ± 0.6 |
| C=C1C[C@@H](C)NO[C@@H]1C | -10.5 ± 0.6 | 93.0 ± 0.6 |
| C=C1C[C@H](C)NO[C@@H]1C | -9.4 ± 0.6 | 96.5 ± 0.6 |

C[C@H]1C[C@]1(S)Cl

| product | reaction energy (kcal/mol) | barrier (kcal/mol) |
|---|---|---|
| CC1CC1=S.Cl | 22.9 ± 0.4 | 52.1 ± 0.4 |
| CCCC(=S)Cl | -13.4 ± 0.4 | 58.7 ± 0.5 |
| CC(C)C(=S)Cl | -14.5 ± 0.4 | 60.1 ± 0.4 |

O=C(O)C1C=CCN1

| product | reaction energy (kcal/mol) | barrier (kcal/mol) |
|---|---|---|
| C1=CNCC1.O=C=O | -6.7 ± 0.6 | 50.6 ± 0.6 |
| OC(O)=C1C=CCN1 | 20.5 ± 0.6 | 76.4 ± 0.6 |
| OC1(O)C2C=CCN21 | 34.0 ± 0.6 | 76.5 ± 0.6 |
| O.O=C=C1C=CCN1 | 41.9 ± 0.6 | 80.3 ± 0.6 |
| C=CC(N=C)C(=O)O | 18.1 ± 0.6 | 95.5 ± 0.6 |

CC1=CCC1(N)Br

| product | reaction energy (kcal/mol) | barrier (kcal/mol) |
|---|---|---|
| CC1=CCC1=[NH2+].[Br-] | 7.2 ± 0.5 | 18.2 ± 0.5 |
| C=C/C(C)=C(/N)Br | -4.3 ± 0.5 | 40.3 ± 0.5 |
| C=C/C(C)=C(\N)Br | -3.9 ± 0.5 | 41.0 ± 0.5 |
| C[C@]12CC[C@@]1(Br)N2 | 14.6 ± 0.5 | 91.1 ± 0.5 |

C[C@]1(O)[C@@]2(C)C=N[C@]1(C)CC2

| product | reaction energy (kcal/mol) | barrier (kcal/mol) |
|---|---|---|
| CC(=O)[C@@]1(C)C=N[C@H](C)CC1 | 1.1 ± 0.8 | 82.2 ± 0.8 |

CC/C=C(\O)SCN=O

| product | reaction energy (kcal/mol) | barrier (kcal/mol) |
|---|---|---|
| C=NOC(CC)C(O)=S | -21.1 ± 0.6 | 19.3 ± 0.6 |
| CCCC1(O)ON=CS1 | -35.0 ± 0.6 | 43.0 ± 0.6 |
| CCC=C=O.O=NCS | 18.2 ± 0.6 | 53.4 ± 0.6 |
| C.C=CC(=O)SCN=O | 3.3 ± 0.6 | 64.9 ± 0.6 |

O=C1OCOCC1S

| product | reaction energy (kcal/mol) | barrier (kcal/mol) |
|---|---|---|
| O[C@]12OCOC[C@H]1S2 | 18.9 ± 0.6 | 29.5 ± 0.6 |
| O=C1SC1COCO | 23.3 ± 0.6 | 44.6 ± 0.6 |
| C=O.O=C(O)C1CS1 | 15.4 ± 0.6 | 47.6 ± 0.6 |
| O=C1OCSC1CO | -7.3 ± 0.6 | 57.8 ± 0.6 |
| O=COCC(S)C=O | 2.2 ± 0.6 | 67.8 ± 0.6 |
| OC1=C(S)COCO1 | 11.8 ± 0.6 | 68.1 ± 0.6 |
| O=C1C=COCO1.S | 10.9 ± 0.6 | 69.1 ± 2.1 |
| O=C=C(S)COCO | 25.9 ± 0.6 | 73.3 ± 0.6 |

C#CC1(C)CC=C1Br

| product | reaction energy (kcal/mol) | barrier (kcal/mol) |
|---|---|---|
| C#C/C(C)=C(/Br)C=C | -11.4 ± 0.6 | 35.0 ± 0.6 |

C=C(C)[C@H](O)[C@@H](C)CC

| product | reaction energy (kcal/mol) | barrier (kcal/mol) |
|---|---|---|
| CC[C@H](C)[C@@]1(O)C[C@@H]1C | 5.3 ± 0.4 | 72.5 ± 0.5 |
| C=C(C)C=O.CCCC | 9.4 ± 0.4 | 87.1 ± 0.4 |